Computed reactions and their energies (gas phase, electronic energies; reactants and products apart; ±0.5 kcal/mol)

Reactant: CCO.ClCCBr
Product: CCOCCBr.Cl
Reaction energy: +1.9 kcal/mol